Loss of hydrogen bromide, calculated (electronic energies, gas phase; products apart; closed-shell steps only)

(barrier, reaction energy; kcal/mol)
CP(C)CCC(Br)CN | Br.CP(C)CC/C=C\N | 52.7 ± 0.7 | 17.7 ± 0.7
CCC(Br)C(=O)O | Br.C/C=C/C(=O)O | 58.3 ± 0.5 | 15.5 ± 0.5
N#CCC(Br)CCBr | Br.N#C/C=C\CCBr | 55.1 ± 0.6 | 19.6 ± 0.6
CN(C)CCC(Br)CCO | Br.CN(C)CC/C=C/CO | 50.4 ± 0.7 | 22.6 ± 0.7
C#CC(Br)CC | Br.C#C/C=C\C | 52.2 ± 0.4 | 15.3 ± 0.5
C=CCCCBr | Br.C1C[C@@H]2C[C@H]12 | 58.7 ± 0.5 | 33.4 ± 0.5
C=CCCC(Br)SC | Br.C=CC/C=C/SC | 38.7 ± 0.6 | 19.4 ± 0.6
CP(C)CCCBr | Br.C=CCP(C)C | 57.2 ± 0.6 | 20.4 ± 0.5
CP(C)CCC(Br)C(F)F | Br.CP(C)C/C=C\C(F)F | 63.3 ± 0.7 | 20.3 ± 0.7
CCC(Br)B(O)O | Br.C/C=C\B(O)O | 50.4 ± 0.5 | 22.0 ± 0.5
N#Cc1ccc(CCC(O)Br)cc1 | Br.N#Cc1ccc(C/C=C\O)cc1 | 44.4 ± 1.0 | 21.4 ± 0.9
C=C(C)CCCBr | Br.CC1=CCCC1 | 69.8 ± 0.5 | 3.4 ± 0.6
CCC(Br)c1ccncc1 | Br.C/C=C/c1ccncc1 | 51.3 ± 0.7 | 17.6 ± 0.7
CCC(Br)B(O)O | Br.OB(O)C1CC1 | 59.5 ± 0.5 | 28.0 ± 0.5
C=C(C)C(Br)CC | Br.C=C(C)/C=C/C | 47.6 ± 0.5 | 17.6 ± 0.6